Isomers by computed energy, kcal/mol (gas phase, electronic energies; best shapes found; ±0.5 kcal/mol)

| isomer | energy |
|---|---|
| C=CC(=C)/C=C\O | 0 |
| CC(C)=C=CC=O | 2 |
| CC1=C(/C=C\O)C1 | 25 |